Computed reactant, transition state and product (electronic energies, gas phase; ±3 kJ/mol)

CO[C@@]1(N)NOO[C@]1(N)O → CO/C(N)=[NH+]\[O-].NC(=O)O (retro-[3+2] cycloaddition)

19
reactant, positions in Å
C -0.28 0.71 2.32
O -0.74 0.30 1.05
C 0.27 -0.03 0.16
N 1.17 1.05 -0.08
N 0.93 -1.27 0.58
O -0.03 -2.22 0.41
O -0.82 -1.83 -0.87
C -0.44 -0.52 -1.14
N -1.61 0.18 -1.58
O 0.54 -0.46 -2.14
H 0.18 1.70 2.27
H -1.16 0.77 2.96
H 0.42 -0.01 2.74
H 1.70 0.89 -0.93
H 1.80 1.19 0.69
H 1.68 -1.46 -0.08
H -2.32 0.10 -0.86
H -1.38 1.16 -1.68
H 0.11 -0.73 -2.96

19
transition state, 9 kJ/mol above the reactant
C -0.27 0.64 2.35
O -0.74 0.21 1.08
C 0.25 -0.05 0.17
N 1.05 1.06 -0.16
N 0.96 -1.26 0.50
O 0.19 -2.25 0.61
O -1.02 -1.79 -0.94
C -0.54 -0.61 -1.20
N -1.53 0.35 -1.59
O 0.54 -0.59 -2.14
H 0.16 1.64 2.29
H -1.14 0.67 3.00
H 0.46 -0.06 2.76
H 1.61 0.90 -0.98
H 1.60 1.42 0.61
H 1.79 -1.41 -0.09
H -2.35 0.22 -1.01
H -1.18 1.29 -1.44
H 0.15 -0.83 -2.98

19
product, -228 kJ/mol relative to the reactant
C 0.59 0.88 3.18
O -0.07 1.15 1.92
C 0.39 0.52 0.85
N 0.27 1.25 -0.33
N 0.76 -0.72 0.84
O 0.67 -1.57 1.83
O -1.32 -2.09 -3.38
C -1.00 -1.21 -2.62
N -1.81 -0.39 -1.93
O 0.32 -0.93 -2.36
H 1.66 1.06 3.07
H 0.16 1.60 3.87
H 0.41 -0.14 3.48
H 0.70 0.81 -1.13
H 0.58 2.21 -0.21
H 1.12 -1.07 -0.05
H -2.79 -0.56 -2.00
H -1.45 0.30 -1.29
H 0.81 -1.55 -2.92

Bond lengths, start to saddle to product (Å; atoms in order): C3–C8 1.56, 1.68, 4.12; O6–O7 1.56, 2.02, 5.59


C#CN(C)COC → CN1[C]CCOC1

16
reactant, positions in Å
C -1.18 2.10 -0.21
C -1.01 0.92 -0.01
N -0.85 -0.40 0.21
C -1.47 -0.89 1.43
C 0.50 -0.91 -0.00
O 0.90 -0.79 -1.33
C 1.78 0.29 -1.59
H -1.35 3.12 -0.42
H -0.97 -0.53 2.34
H -2.51 -0.56 1.45
H -1.46 -1.98 1.43
H 0.47 -1.96 0.26
H 1.23 -0.40 0.65
H 1.97 0.28 -2.66
H 2.72 0.16 -1.05
H 1.33 1.24 -1.31

16
transition state, 235 kJ/mol above the reactant
C -0.32 1.73 -0.63
C -1.06 0.88 0.08
N -0.64 -0.29 0.56
C -1.43 -1.05 1.51
C 0.61 -0.86 0.14
O 0.81 -0.68 -1.25
C 1.33 0.55 -1.58
H -0.66 2.38 -1.42
H -0.89 -1.21 2.44
H -2.34 -0.49 1.71
H -1.70 -2.02 1.08
H 0.59 -1.93 0.32
H 1.45 -0.41 0.68
H 1.13 0.80 -2.61
H 2.36 0.69 -1.25
H 0.85 1.63 -0.61

16
product, -35 kJ/mol relative to the reactant
C 0.15 1.53 -0.73
C -0.93 0.92 0.15
N -0.58 -0.27 0.55
C -1.40 -1.02 1.49
C 0.64 -0.95 0.09
O 0.79 -0.78 -1.28
C 0.97 0.59 -1.62
H -0.29 2.33 -1.33
H -0.83 -1.25 2.39
H -2.26 -0.40 1.74
H -1.74 -1.96 1.03
H 0.56 -2.01 0.29
H 1.50 -0.54 0.64
H 0.66 0.67 -2.66
H 2.04 0.83 -1.56
H 0.80 2.04 -0.01

Bond lengths, start to saddle to product (Å; atoms in order): C7–H16 1.09, 1.53, 2.17; C1–C7 3.73, 2.24, 1.54; C1–H16 2.87, 1.18, 1.10